Isomers by computed energy, eV (electronic energies, gas phase; best shapes found; from a machine-learned potential, ±0.02 eV)

CCC1=NCCC=C1 < C/C=C1/C=CCCN1 < CCC1=CC=CCN1 < CCC1C=CC=CN1 < C=C/C=C\C(=N)CC < C1=CC2(CC2)NCC1 < CC[C@H]1C=C[C@H]2CN21 < CCC1=[NH+][CH-]C=CC1
0.00, 0.08, 0.11, 0.15, 0.66, 0.71, 1.04, 1.09

SC1=CCCCO1 < S/C=C1\CCCO1 < OCCCC=C=S < OCCCC#CS
0.00, 0.08, 0.78, 1.28

C[C@H]1CS[C@H](Br)C(=O)C1 < CC1CSC(Br)=C(O)C1 < C=C(C)CC(O)C(=S)Br < CC(C)CSC(Br)=C=O < C=C(O)C(Br)S/C=C/C
0.00, 0.33, 1.19, 1.22, 1.39

C/N=C/[C@H]1CC=CC[C@H]1C < CN/C=C1/CC=CCC1C < C=CCCC(C=C)/C=N/C
0.00, 0.22, 1.07